Calculated reaction energies (gas phase, no zero-point energy; reactants and products apart; closed-shell steps only; machine-learned potential, ±3 kJ/mol)

# CCN(C)C(=O)CN
- CCN(C)C1(O)CN1: reaction energy 146 kJ/mol
- CCN(C)/C(O)=C\N: reaction energy 110 kJ/mol  ([1,3] hydrogen shift)
- C/N=C(\O)CN.C=C: reaction energy 151 kJ/mol  (loss of ethylene)
- CCO/C(CN)=N/C: reaction energy 77 kJ/mol  ([1,3] shift of a group)
- C[C@@H]1N(C)[C@]1(O)CN: reaction energy 128 kJ/mol
- C=C.CNC(=O)CN: reaction energy 78 kJ/mol  (loss of ethylene)
- C=NCC.NCC=O: reaction energy 158 kJ/mol

# C1=CCC=C1.N#CCS(=O)(=O)Cl
- N#CC=S(=O)(Cl)OC1C=CCC1: reaction energy 93 kJ/mol  (addition)
- N#C[C@@H]([C@H]1C=CCC1)S(=O)(=O)Cl: reaction energy -90 kJ/mol  (addition)
- O=S(=O)(Cl)C=C=NC1CC=CC1: reaction energy 0 kJ/mol  (addition)
- O=S(=O)(Cl)C/C=N/C1C=CC=C1: reaction energy -16 kJ/mol  (addition)
- N#CC=S(=O)(Cl)OC1CC=CC1: reaction energy 98 kJ/mol  (addition)
- N#CCS1(=O)(Cl)OC2C=CC1C2: reaction energy 137 kJ/mol  ([4+2] cycloaddition)

# Br.O=S(=O)(Cl)Cc1cccs1
- O=S(=O)(Cl)CC1(Br)CC=CS1: reaction energy 22 kJ/mol  (addition)
- O=S(=O)(Cl)CC1=CC(Br)CS1: reaction energy -3 kJ/mol  (addition)
- O=S(=O)(Cl)C[C@@H]1SC=C[C@H]1Br: reaction energy 10 kJ/mol  (addition)
- O=S(=O)(Cl)CC1=CCC(Br)S1: reaction energy 4 kJ/mol  (addition)

# O=S1(=O)CCC=C1Cc1ccccc1
- O=S1(O)=C(Cc2ccccc2)C=CC1: reaction energy 193 kJ/mol  ([1,5] hydrogen shift)

# C=C=NC[C@@H](C)[C@H](C)S
- C=C(C)C(C)S.CC#N: reaction energy -46 kJ/mol
- C=C1NC[C@@H](C)[C@H](C)S1: reaction energy -98 kJ/mol
- C=C=NCC(C)C=C.S: reaction energy 93 kJ/mol  (loss of hydrogen sulfide)
- C#CNC[C@@H](C)[C@H](C)S: reaction energy 68 kJ/mol

# CN(CC=O)C(=O)CC=O
- C[N+](/C=C\[O-])=C(/O)CC=O: reaction energy 139 kJ/mol  ([1,4] hydrogen shift)
- CN1CC(O)O/C1=C\C=O: reaction energy 23 kJ/mol
- CN(CC=O)/C(O)=C\C=O: reaction energy 71 kJ/mol  ([1,3] hydrogen shift)
- CN(CC=O)C(=O)/C=C/O: reaction energy 22 kJ/mol  ([1,3] hydrogen shift)
- CN(/C=C/O)C(=O)CC=O: reaction energy 37 kJ/mol  ([1,3] hydrogen shift)
- O=CCN1CC(O)CC1=O: reaction energy -51 kJ/mol